Calculated barriers (gas phase, no zero-point energy; closed-shell steps only; ±0.6 kcal/mol)

product, barrier (kcal/mol)

Start: C=CP/C(=C\O)C(=C)C
CC1CCC=P/C1=C\O	53.5

* * *

Start: CC(C=N)C(C)(C)CF
C/C=C/N.C=C(C)CF	57.6
C/C(=C\N)C(C)(C)CF	69.1
CC[C@](C)(F)[C@H](C)C=N	80.8
CCC(C)(C)CF.[C-]#[NH+]	84.6

* * *

Start: N=CC(P)(Cl)SN
Cl.N=CC(=P)SN	35.0
NS/C(Cl)=C\NP	45.2
N=CC(=P)Cl.NS	47.1